Computed reactions and their energies (gas phase, electronic energies; reactants and products apart; closed-shell steps only; ±0.7 kcal/mol)

C=NC1=C(CC)CCC1F
  C/C=C1\CCC(F)\C1=N\C   reaction energy +3.1 kcal/mol
  CC[C@]12CC[C@@H](F)C1=NC2   reaction energy +22.0 kcal/mol
  C=NC1=CCC=C1CC.F   reaction energy +12.0 kcal/mol
  C[C@H]1CN=C2[C@H](F)CC[C@H]21   reaction energy -9.9 kcal/mol
  C[C@H]1CN=C2[C@@H](F)CC[C@H]21   reaction energy -10.2 kcal/mol

CO.SCCCl
  COCCCl.S   reaction energy +4.9 kcal/mol

C=C(Cl)C(C)CC#COCS
  C=C(Cl)C(C)CC=C=O.C=S   reaction energy -10.2 kcal/mol
  C=C(Cl)C(C)CC#CO.C=S   reaction energy +19.8 kcal/mol
  C=C=C(C)CC#COCS.Cl   reaction energy +31.3 kcal/mol
  C#CC(C)CC#COCS.Cl   reaction energy +33.8 kcal/mol